Computed reactant, transition state and product (gas phase, no zero-point energy; from a machine-learned potential, ±0.02 eV)

C=C(C)NC(N)CO → CC1(C)NC(N)CO1

Start (Å)
C -1.3 1.4 0.9
C -0.9 0.1 1.0
C -1.5 -0.8 2.0
N -0.0 -0.6 0.1
C 1.1 0.1 -0.6
N 2.3 -0.6 -0.3
C 0.8 0.1 -2.1
O -0.4 0.7 -2.4
H -0.9 2.0 0.1
H -2.0 1.8 1.6
H -2.0 -1.7 1.5
H -2.3 -0.3 2.6
H -0.8 -1.2 2.7
H 0.3 -1.5 0.4
H 1.0 1.2 -0.2
H 2.7 -0.3 0.6
H 3.0 -0.3 -1.0
H 0.9 -0.9 -2.4
H 1.6 0.8 -2.6
H -1.1 0.2 -1.8

Saddle point (Å), 1.65 eV above the start
C -1.3 1.2 0.4
C -0.9 -0.0 0.8
C -1.8 -1.0 1.6
N 0.3 -0.5 0.5
C 1.3 0.2 -0.4
N 2.6 -0.3 -0.2
C 0.7 0.1 -1.8
O -0.6 0.3 -2.0
H -0.7 2.1 0.6
H -2.3 1.5 0.7
H -2.6 -1.2 0.9
H -2.1 -0.5 2.5
H -1.3 -1.9 1.8
H 0.6 -1.4 0.8
H 1.2 1.3 -0.1
H 3.2 0.3 0.2
H 2.9 -0.7 -1.1
H 1.0 -1.0 -2.1
H 1.4 0.7 -2.4
H -1.2 1.0 -0.8

Product (Å), -0.47 eV from the start
C -1.4 1.5 0.2
C -0.9 0.1 0.1
C -1.9 -0.9 0.6
N 0.4 -0.1 0.9
C 1.4 0.2 -0.1
N 2.7 -0.4 0.3
C 0.9 -0.4 -1.4
O -0.5 -0.2 -1.3
H -0.6 2.2 -0.1
H -1.7 1.7 1.2
H -2.8 -0.9 0.0
H -2.1 -0.8 1.7
H -1.5 -2.0 0.5
H 0.5 -1.0 1.1
H 1.5 1.3 -0.2
H 3.1 0.1 1.1
H 3.3 -0.4 -0.4
H 1.2 -1.4 -1.5
H 1.2 0.2 -2.3
H -2.2 1.6 -0.5

Bond lengths, start to saddle to product (Å; atoms in order): O8-H20 0.96, 1.50, 2.61; C1-H20 2.94, 1.20, 1.09; C2-O8 3.43, 2.85, 1.45


CCC(NN)C(=N)Cl → CCC(=C=N)NN.Cl (loss of hydrogen chloride)

Start (Å)
C 1.7 1.0 -0.9
C 1.2 -0.1 -0.0
C -0.2 0.3 0.6
N -1.3 0.5 -0.3
N -1.3 -0.5 -1.3
C -0.6 -0.8 1.6
N -1.6 -1.5 1.5
Cl 0.4 -0.9 3.0
H 1.0 1.1 -1.8
H 1.8 2.0 -0.4
H 2.7 0.8 -1.3
H 1.1 -1.0 -0.6
H 1.9 -0.3 0.8
H -0.1 1.2 1.2
H -1.1 1.4 -0.7
H -1.1 -0.1 -2.2
H -2.3 -0.8 -1.4
H -1.7 -2.2 2.2

Saddle point (Å), 1.84 eV above the start
C 1.7 0.9 -0.8
C 1.1 -0.4 -0.2
C -0.3 -0.1 0.4
N -1.4 0.4 -0.4
N -1.5 -0.3 -1.6
C -0.8 -1.1 1.3
N -1.1 -1.9 2.1
Cl 0.5 1.4 2.9
H 1.0 1.3 -1.6
H 1.8 1.6 0.0
H 2.6 0.7 -1.2
H 1.0 -1.2 -1.0
H 1.7 -0.8 0.5
H -0.0 0.6 1.3
H -1.2 1.4 -0.5
H -0.9 0.1 -2.3
H -2.5 -0.2 -1.9
H -1.3 -2.2 3.0

Product (Å), 1.16 eV from the start
C 1.7 0.7 -0.7
C 1.0 -0.6 -0.4
C -0.3 -0.5 0.2
N -1.4 0.2 -0.5
N -1.5 -0.3 -1.9
C -0.7 -1.1 1.3
N -1.0 -1.7 2.3
Cl 0.2 1.8 2.9
H 1.1 1.3 -1.4
H 1.8 1.3 0.2
H 2.7 0.6 -1.1
H 1.0 -1.2 -1.3
H 1.7 -1.2 0.3
H -0.1 0.9 2.0
H -1.2 1.2 -0.6
H -1.0 0.2 -2.5
H -2.5 -0.3 -2.1
H -1.0 -1.2 3.2

Changing bonds at start, saddle and product (Å; atoms numbered as listed): C3-H14 1.09, 1.19, 2.31; C6-Cl8 1.78, 3.25, 3.41; Cl8-H14 2.80, 1.82, 1.29